Computed reactions, easiest found (gas phase, no zero-point energy; reactants and products apart; closed-shell steps only)

reactant: C=C/N=C/CO.CC1C=CC1=N
product: CC1=C[C@H]([C@@H](C)/N=C/CO)C1=N
barrier: 48.6 ± 2.2 kcal/mol
reaction energy: -28.0 ± 0.8 kcal/mol

* * *

reactant: O=C(O)C1NO1
product: O=CNC(=O)O
barrier: 40.9 ± 2.1 kcal/mol
reaction energy: -73.5 ± 0.4 kcal/mol

reactant: O=C(O)C1NO1
product: NC(=O)C(=O)O
barrier: 41.1 ± 2.2 kcal/mol
reaction energy: -73.8 ± 0.4 kcal/mol

reactant: O=C(O)C1NO1
product: OC(O)=C1NO1
barrier: 79.3 ± 0.4 kcal/mol
reaction energy: 42.1 ± 0.4 kcal/mol

* * *

reactant: O=C(O)CCC1CC1
product: CCC1CCC(=O)O1
barrier: 64.5 ± 0.3 kcal/mol
reaction energy: -16.3 ± 0.3 kcal/mol

reactant: O=C(O)CCC1CC1
product: C/C=C/CCC(=O)O
barrier: 71.4 ± 2.0 kcal/mol
reaction energy: -7.6 ± 0.3 kcal/mol

reactant: O=C(O)CCC1CC1
product: C=CCCCC(=O)O
barrier: 72.2 ± 2.0 kcal/mol
reaction energy: -5.3 ± 0.3 kcal/mol

reactant: O=C(O)CCC1CC1
product: CCC1CC1.O=C=O
barrier: 75.6 ± 0.3 kcal/mol
reaction energy: -4.2 ± 0.3 kcal/mol

reactant: O=C(O)CCC1CC1
product: OC(O)=CCC1CC1
barrier: 76.9 ± 0.3 kcal/mol
reaction energy: 27.0 ± 0.3 kcal/mol

reactant: O=C(O)CCC1CC1
product: O.O=C=CCC1CC1
barrier: 80.0 ± 0.3 kcal/mol
reaction energy: 38.3 ± 0.3 kcal/mol

reactant: O=C(O)CCC1CC1
product: OC1(O)CC[C@H]2C[C@H]21
barrier: 80.5 ± 0.3 kcal/mol
reaction energy: 13.4 ± 0.3 kcal/mol

* * *

reactant: CC(=O)CC(COC(F)(F)F)C(=O)O
product: C[C@]1(O)C[C@H](COC(F)(F)F)C(=O)O1
barrier: 45.8 ± 1.0 kcal/mol
reaction energy: -3.0 ± 1.0 kcal/mol

reactant: CC(=O)CC(COC(F)(F)F)C(=O)O
product: CC1(O)CC(COC(F)(F)F)=C(O)O1
barrier: 47.4 ± 1.0 kcal/mol
reaction energy: 20.0 ± 1.0 kcal/mol

reactant: CC(=O)CC(COC(F)(F)F)C(=O)O
product: CC(=O)CC(=C=O)COC(F)(F)F.O
barrier: 82.7 ± 1.0 kcal/mol
reaction energy: 38.9 ± 1.0 kcal/mol

reactant: CC(=O)CC(COC(F)(F)F)C(=O)O
product: CC(=O)OC(=O)C(C)COC(F)(F)F
barrier: 87.8 ± 1.0 kcal/mol
reaction energy: 2.8 ± 1.0 kcal/mol

reactant: CC(=O)CC(COC(F)(F)F)C(=O)O
product: CC(=O)C/C=C\OC(F)(F)F.O[C]O
barrier: 90.1 ± 1.0 kcal/mol
reaction energy: 72.5 ± 1.0 kcal/mol

* * *

reactant: CCCC(C(=O)O)c1ccco1
product: CCCCc1ccco1.O=C=O
barrier: 78.1 ± 0.5 kcal/mol
reaction energy: -6.2 ± 0.5 kcal/mol

reactant: CCCC(C(=O)O)c1ccco1
product: CCCC(=C=O)c1ccco1.O
barrier: 81.3 ± 0.5 kcal/mol
reaction energy: 34.5 ± 0.5 kcal/mol

reactant: CCCC(C(=O)O)c1ccco1
product: CCCC(C=C=CC=O)C(=O)O
barrier: 91.6 ± 0.5 kcal/mol
reaction energy: 29.0 ± 0.5 kcal/mol

* * *

reactant: CCC/C(C)=C(/O)S
product: CCCC(C)=C=S.O
barrier: 42.6 ± 0.6 kcal/mol
reaction energy: 15.6 ± 0.6 kcal/mol

reactant: CCC/C(C)=C(/O)S
product: CCCC(C)=C=O.S
barrier: 51.8 ± 0.6 kcal/mol
reaction energy: 15.6 ± 0.6 kcal/mol

reactant: CCC/C(C)=C(/O)S
product: C=C(C)C(O)=S.CC
barrier: 59.8 ± 0.6 kcal/mol
reaction energy: 5.8 ± 0.6 kcal/mol

* * *

reactant: CCN1NCC1(C)C=C=S
product: C/C=N\NC/C(C)=C\C=S
barrier: 31.0 ± 0.7 kcal/mol
reaction energy: -20.0 ± 0.7 kcal/mol

reactant: CCN1NCC1(C)C=C=S
product: CC[N-]NC/C(C)=C/C#[S+]
barrier: 38.0 ± 2.1 kcal/mol
reaction energy: 24.9 ± 2.2 kcal/mol

* * *

reactant: CC(F)C#N.F/C(Br)=C\S
product: C[C@H](F)C(=N)[C@](F)(Br)C=S
barrier: 27.4 ± 0.7 kcal/mol
reaction energy: -12.0 ± 0.7 kcal/mol

reactant: CC(F)C#N.F/C(Br)=C\S
product: C[C@H](F)C(=N)[C@@](F)(Br)C=S
barrier: 29.0 ± 0.7 kcal/mol
reaction energy: -12.3 ± 0.7 kcal/mol

reactant: CC(F)C#N.F/C(Br)=C\S
product: C[C@H](F)/C=N/[C@@](F)(Br)C=S
barrier: 34.4 ± 0.7 kcal/mol
reaction energy: -9.5 ± 0.7 kcal/mol

reactant: CC(F)C#N.F/C(Br)=C\S
product: CC(F)=C=N[C@H](S)[C@@H](F)Br
barrier: 47.3 ± 0.7 kcal/mol
reaction energy: 8.8 ± 0.7 kcal/mol

reactant: CC(F)C#N.F/C(Br)=C\S
product: CC(F)C(=N)S/C=C(\F)Br
barrier: 47.4 ± 0.7 kcal/mol
reaction energy: -13.2 ± 0.7 kcal/mol

reactant: CC(F)C#N.F/C(Br)=C\S
product: CC(F)=C=NC(F)(Br)CS
barrier: 49.6 ± 0.7 kcal/mol
reaction energy: 3.8 ± 0.7 kcal/mol

* * *

reactant: CCCC(C(=O)O)c1ccncc1
product: CCC/C=C1\C=CN=CC1.O=C=O
barrier: 56.1 ± 0.9 kcal/mol
reaction energy: 24.6 ± 0.9 kcal/mol

reactant: CCCC(C(=O)O)c1ccncc1
product: CCC/C=C1/C=CN=CC1.O=C=O
barrier: 57.4 ± 0.9 kcal/mol
reaction energy: 24.3 ± 0.9 kcal/mol

reactant: CCCC(C(=O)O)c1ccncc1
product: CCCCc1ccncc1.O=C=O
barrier: 76.6 ± 0.9 kcal/mol
reaction energy: -5.3 ± 0.9 kcal/mol

reactant: CCCC(C(=O)O)c1ccncc1
product: C=CC.O=C(O)Cc1ccncc1
barrier: 90.9 ± 0.9 kcal/mol
reaction energy: 24.9 ± 0.9 kcal/mol

* * *

reactant: CC(N)/N=C/CS
product: CC=N.N=CCS
barrier: 65.3 ± 0.5 kcal/mol
reaction energy: 19.2 ± 0.5 kcal/mol

reactant: CC(N)/N=C/CS
product: CC(N)N/C=C/S
barrier: 66.1 ± 0.5 kcal/mol
reaction energy: 3.8 ± 0.5 kcal/mol

reactant: CC(N)/N=C/CS
product: C/C=N/C=C/S.N
barrier: 67.2 ± 0.5 kcal/mol
reaction energy: 15.2 ± 0.5 kcal/mol

reactant: CC(N)/N=C/CS
product: C=C/N=C(\C)N.S
barrier: 73.0 ± 0.5 kcal/mol
reaction energy: 9.1 ± 0.5 kcal/mol

* * *

reactant: CSC(C)C(=O)O
product: CSC(C)=C(O)O
barrier: 74.8 ± 0.5 kcal/mol
reaction energy: 19.2 ± 0.5 kcal/mol

reactant: CSC(C)C(=O)O
product: CSC(C)=C=O.O
barrier: 80.6 ± 0.5 kcal/mol
reaction energy: 35.9 ± 0.5 kcal/mol

reactant: CSC(C)C(=O)O
product: CCSC.O=C=O
barrier: 81.6 ± 0.5 kcal/mol
reaction energy: -4.5 ± 0.5 kcal/mol

reactant: CSC(C)C(=O)O
product: C[C]SC.O.[C-]#[O+]
barrier: 94.5 ± 0.5 kcal/mol
reaction energy: 80.6 ± 0.5 kcal/mol

* * *

reactant: C1=C2CN2O1.C=CC#CCl
product: ClC1=C=CC[C@H]2ON3C[C@]123
barrier: 9.4 ± 0.7 kcal/mol
reaction energy: -69.6 ± 0.7 kcal/mol